Lowest calculated barriers found (gas phase, electronic energies; products apart)

reaction, barrier, reaction energy (kcal/mol)
Cc1ccc(C(=O)C(=O)C(N)=O)cc1 -> Cc1ccc(C(=O)C(=O)C(=N)O)cc1 | 50.3 ± 1.0 | 12.5 ± 1.0
Cc1ccc(C(=O)C(=O)C(N)=O)cc1 -> CC1=CCC2(C=C1)OC(=N)C(=O)C2=O | 81.9 ± 1.0 | 46.1 ± 1.0
O=C(Br)C(=O)B(O)O -> OB(O)O[C]Br.[C-]#[O+] | 36.4 ± 0.6 | 22.5 ± 0.6
O=C(Br)C(=O)B(O)O -> O=C=C(Br)OB(O)O | 48.0 ± 2.1 | 3.0 ± 0.6
O=C(Br)C(=O)B(O)O -> O=C1B(O)OC1(O)Br | 59.7 ± 0.6 | 26.0 ± 0.6
O=C(Br)C(=O)B(O)O -> OB1O[C@@]12O[C@@]2(O)Br | 66.9 ± 0.6 | 64.6 ± 0.6